Easiest reactions found, calculated (gas phase, no zero-point energy; reactants and products apart; closed-shell steps only; from a machine-learned potential)

[SiH4].c1ccc(Oc2ccc[nH]2)cc1
  [SiH3][C@H]1C=C[C@H](Oc2ccccc2)N1   barrier 40.1 ± 0.9 kcal/mol   energy change -6.2 ± 0.9 kcal/mol
  [SiH3]C1C=CCC=C1Oc1ccc[nH]1   barrier 49.9 ± 0.9 kcal/mol   energy change +3.2 ± 0.9 kcal/mol
  [SiH3]C1(Oc2ccc[nH]2)C=CCC=C1   barrier 50.5 ± 0.9 kcal/mol   energy change +10.8 ± 0.9 kcal/mol

C=[N+](C)[O-].c1c[nH]c(C2CC2)c1
  CN1C[C@H]2C=C(C3CC3)N[C@H]2O1   barrier 22.2 ± 0.8 kcal/mol   energy change -13.3 ± 0.8 kcal/mol

CCC1CC=C(Br)S1
  CCC1C=C[C-](Br)[SH+]1   barrier 65.0 ± 0.6 kcal/mol   energy change +56.3 ± 0.6 kcal/mol
  C/C=C/CCC(=S)Br   barrier 66.2 ± 2.1 kcal/mol   energy change +13.6 ± 0.6 kcal/mol
  CCC/C=C\C(=S)Br   barrier 67.6 ± 0.6 kcal/mol   energy change +13.7 ± 0.6 kcal/mol
  CC/C=C\CC(=S)Br   barrier 75.1 ± 0.6 kcal/mol   energy change +15.1 ± 0.6 kcal/mol

CC(=O)CC(=O)SCOc1ccccc1
  CC(=O)CC(=O)SC=O.c1ccccc1   barrier 101.9 ± 1.1 kcal/mol   energy change +5.0 ± 1.1 kcal/mol

Brc1ccc[nH]1.C=CC(=C)OC
  COC1=CC[C@H]2NC(Br)=C[C@H]2C1   barrier 33.5 ± 0.8 kcal/mol   energy change -19.4 ± 0.8 kcal/mol
  C=C(CCC1C=CN=C1Br)OC   barrier 47.4 ± 0.8 kcal/mol   energy change -10.5 ± 0.8 kcal/mol
  CO/C(C)=C/Cc1c[nH]c(Br)c1   barrier 48.2 ± 0.8 kcal/mol   energy change -22.6 ± 0.8 kcal/mol
  C=C[C@H](C[C@H]1C=NC(Br)=C1)OC   barrier 60.0 ± 0.8 kcal/mol   energy change -1.2 ± 0.8 kcal/mol

CC(=O)OCSC(=O)CO
  C=O.CC(=O)OC(=S)CO   barrier 45.6 ± 0.7 kcal/mol   energy change +34.0 ± 0.7 kcal/mol
  C=S.CC(=O)OC(=O)CO   barrier 47.7 ± 0.7 kcal/mol   energy change +24.4 ± 0.7 kcal/mol
  CC(=O)OCC(=O)SCO   barrier 58.7 ± 0.7 kcal/mol   energy change -0.5 ± 0.7 kcal/mol
  CC(=O)OCS/C(O)=C\O   barrier 75.2 ± 0.7 kcal/mol   energy change +17.6 ± 0.7 kcal/mol
  C=C(O)OCSC(=O)CO   barrier 75.4 ± 0.7 kcal/mol   energy change +26.8 ± 0.7 kcal/mol
  C=C=O.O=C(CO)SCO   barrier 77.3 ± 0.7 kcal/mol   energy change +35.9 ± 0.7 kcal/mol
  O=C(CO)CC(=O)OCS   barrier 89.4 ± 0.7 kcal/mol   energy change +6.6 ± 0.7 kcal/mol

CC#CCSC(=O)CC#N
  C=C=C(C)OC(=S)CC#N   barrier 42.7 ± 0.7 kcal/mol   energy change +14.9 ± 0.7 kcal/mol
  C/C=C1\CS1.N#CC=C=O   barrier 54.4 ± 0.7 kcal/mol   energy change +25.2 ± 0.7 kcal/mol
  CC#CC=S.N#CCC=O   barrier 73.9 ± 0.7 kcal/mol   energy change +31.5 ± 0.7 kcal/mol
  CC1=C=CSC(=O)CC1=N   barrier 74.4 ± 0.7 kcal/mol   energy change +1.3 ± 0.7 kcal/mol

CC(=O)SCCc1ccccc1
  C=Cc1ccccc1.CC(O)=S   barrier 56.4 ± 0.8 kcal/mol   energy change +26.5 ± 0.8 kcal/mol
  C=C=O.SCCc1ccccc1   barrier 68.5 ± 0.8 kcal/mol   energy change +35.4 ± 0.8 kcal/mol